Calculated reactions, lowest barriers found (gas phase, electronic energies)

Reactions of C1=CSNN[SiH2]1

| product | barrier (eV) | reaction energy (eV) |
|---|---|---|
| N=[NH+][SiH2]/C=C\[S-] | 1.45 ± 0.02 | 1.10 ± 0.02 |
| N#S/C=C\[SiH2]N | 2.06 ± 0.02 | 0.66 ± 0.02 |
| N[SiH]1C=CSN1 | 2.14 ± 0.09 | -2.44 ± 0.02 |
| N=N[SiH2]CC=S | 2.34 ± 0.02 | 0.57 ± 0.02 |
| [NH-]N[SiH]1CC=[S+]1 | 2.81 ± 0.02 | 1.07 ± 0.09 |
| NN[SiH]1C=CS1 | 2.86 ± 0.02 | -0.89 ± 0.02 |